Calculated reaction energies (gas phase, no zero-point energy; products apart; machine-learned potential, ±0.6 kcal/mol)

reactant: CCC(S)=C=CSN
product: CCC(=[SH+])/C=C/S[NH-]
reaction energy: -1 kcal/mol

reactant: CCC(S)=C=CSN
product: CC/C(S)=C1\[CH-]S[NH2+]1
reaction energy: +45 kcal/mol

reactant: CCC(S)=C=CSN
product: CCC1=C(CSN)S1
reaction energy: +13 kcal/mol

reactant: CCC(S)=C=CSN
product: CC.NSC=C=C=S
reaction energy: +18 kcal/mol

reactant: C=C(N)OC(=C)CC
product: C=C=N.CCC(C)=O
reaction energy: +10 kcal/mol

reactant: C=C(N)OC(=C)CC
product: C=C=CC.CC(N)=O
reaction energy: +4 kcal/mol

reactant: C=C(N)OC(=C)CC
product: C#CN.CCC(C)=O
reaction energy: +24 kcal/mol

reactant: C=C(N)OC(=C)CC
product: C=C(CC)CC(N)=O
reaction energy: -32 kcal/mol

reactant: C=C(N)OC(=C)CC
product: C=C(O)CC.C=C=N
reaction energy: +21 kcal/mol

reactant: C=C(N)OC(=C)CC
product: C=C1CCC(C)(N)O1
reaction energy: -22 kcal/mol